Easiest reactions found, calculated (gas phase, electronic energies; products apart; closed-shell steps only)

product, barrier, reaction energy (kcal/mol)

Reactions of O=C(O)/C=C\OCC1CC1
O=C/C=C(/O)OCC1CC1	53.1 ± 0.4	12.2 ± 0.4
C=COCC1CC1.O=C=O	62.4 ± 0.4	-5.5 ± 0.4

Reactions of CCOC#CC(C)CF
C=C.CC(C=C=O)CF	34.3 ± 0.6	-10.6 ± 0.7
C=C(C)C#COCC.F	62.9 ± 0.6	9.1 ± 0.6
C=C.CC(C#CO)CF	62.9 ± 0.6	19.5 ± 0.6
CCOC#CCC(C)F	80.8 ± 0.6	-3.2 ± 0.6

Reactions of O=C(O)CO/C=C/OC(F)(F)F
O=C1COCC(OC(F)(F)F)O1	62.0 ± 0.8	-11.0 ± 0.8
OC(O)=CO/C=C/OC(F)(F)F	74.5 ± 0.8	27.8 ± 0.8
CO/C=C/OC(F)(F)F.O=C=O	80.4 ± 0.8	-8.1 ± 0.8
C#COCC(=O)O.OC(F)(F)F	86.1 ± 0.8	32.9 ± 0.8